Reactions found by calculation (gas phase, no zero-point energy; reactants and products apart)

reactant: CCC(=O)C(=[S:1])[C@H:2](N)[C@H:3](C)[SH:4]
product: CCC(=O)/C([SH:1])=[CH:2]/N.C[CH:3]=[S:4]
bonds: broken C2–C3, S4–H5; formed S1–H5
barrier: 108 ± 3 kJ/mol
reaction energy: 58 ± 3 kJ/mol

reactant: CCC(=O)C(=[S:1])[C@H:2](N)[C@H](C)S
product: CCC(=O)/C([SH:1])=[C:2](\N)C(C)S
bonds: broken C2–H3; formed S1–H3
barrier: 232 ± 3 kJ/mol
reaction energy: -49 ± 3 kJ/mol

reactant: CCC(=[O:1])[C:2](=S)[C@@H:3]([C@H](C)S)[NH2:4]
product: CC(S)[CH:3]=[NH:4].CCC([OH:1])=[C:2]=S
bonds: broken C2–C3, N4–H5; formed O1–H5
barrier: 234 ± 3 kJ/mol
reaction energy: 175 ± 3 kJ/mol

reactant: CCC(C(=S)[C@H](N)[C@H](C)[SH:2])=[O:1]
product: CCC1=C([S-])C(N)C(C)[SH+:2][O:1]1
bonds: formed O1–S2
barrier: 265 ± 9 kJ/mol
reaction energy: 229 ± 3 kJ/mol

---

reactant: CC1[CH:1]=C(F)[NH:2]1.C[C:3](C=N)=[O:4]
product: C[C@H]1[C@@H:1]([C@@:3](C)(C=N)[OH:4])C(F)=[N:2]1
bonds: broken N2–H5; formed C1–C3, H5–O4
barrier: 95 ± 3 kJ/mol
reaction energy: -108 ± 3 kJ/mol

reactant: CC(C=[NH:4])=[O:3].CC1N[C:2](F)=[CH:1]1
product: CC1=C[NH:4][C@@H:1]2[C@H](C)N[C@:2]2(F)[O:3]1
bonds: formed C1–N4, C2–O3
barrier: 121 ± 3 kJ/mol
reaction energy: -148 ± 3 kJ/mol